Computed reactions and barriers (gas phase, no zero-point energy; products apart)

CC(C)(C=O)[O:1][O:2][NH:3]Cl>>CC(C)(C=O)[OH:1].Cl[N:3]=[O:2]
broken O1–O2, N3–H4; formed O1–H4
ΔE -55.1 ± 0.7 kcal/mol   barrier 14.2 ± 2.1 kcal/mol

CC(C)([CH:1]=[O:2])[O:3][O:4][NH:5]Cl>>CC1(C)[CH:1]([OH:2])[O:3]1.Cl[N:5]=[O:4]
broken O3–O4, N5–H6; formed C1–O3, O2–H6
ΔE -38.6 ± 0.7 kcal/mol   barrier 16.6 ± 0.7 kcal/mol